Loss of ketene: 10 computed examples (electronic energies, gas phase; products apart, ions in contact; closed-shell steps only; ±3 kJ/mol)

reaction energy, barrier in kJ/mol
CS(=O)(=O)C(=O)CC(=O)[O-] | C=C=O.CS(=O)(=O)C(=O)[O-] | 54 | 143
CS(=O)C(=O)CC(=O)[O-] | C=C=O.CS(=O)C(=O)[O-] | 77 | 148
O=C([O-])CC(=O)C(F)F | C=C=O.O=C([O-])C(F)F | 98 | 151
O=C([O-])CC(=O)Oc1ccccc1 | C=C=O.O=C([O-])Oc1ccccc1 | 100 | 196
C=C(O)C(N)/C=C/C | C=C=O.CC/C=C/N | 70 | 203
C=C=C(CN)OC=C | C=C=O.CC#CCN | 10 | 219
CC(=O)C1(O)PNOC1=O | C=C=O.OC1=C(O)PNO1 | 226 | 291
C[SiH](C)C=C=O | C=C=O.C=[SiH]C | 260 | 329
CC(=O)OC[C@H](O)[C@@H](O)C(N)=O | C=C=O.NC(=O)[C@H](O)[C@@H](O)CO | 170 | 335
C=C(O)C(=S)C(C)C | C=C=O.CC(C)C=S | 106 | 417